Addition, calculated (gas phase, electronic energies; relative to separate molecules; closed-shell steps only)

(barrier, reaction energy; eV)
- CC(=O)O.FCc1ccc[nH]1 → CC(=O)O[C@@H]1C=CN[C@H]1CF: 1.68 ± 0.03, +0.33 ± 0.03
- Cl.O=[N+]([O-])c1ccc[nH]1 → O=[N+]([O-])C1=CCC(Cl)N1: 1.53 ± 0.03, +0.26 ± 0.03
- C/N=C(\Cl)OCl.NCCC1=CC1 → CN[C@@](Cl)(OCl)[C@H]1C/C1=C\CN: 1.66 ± 0.04, -1.31 ± 0.04
- C#CCc1ccc[nH]1.O=CO → C#C/C=C1\NC=CC1OCO: 2.58 ± 0.03, +1.14 ± 0.03
- FC(F)c1ccc[nH]1.S → FC(F)C1=CC(S)CN1: 2.08 ± 0.03, +0.20 ± 0.03
- Clc1ccc[nH]1.c1cc[nH]c1 → Cl[C@@]1([C@@H]2C=CC=N2)CC=CN1: 2.36 ± 0.03, +0.29 ± 0.03
- Fc1ccc(-c2ccc[nH]2)cc1.O=CO → O=C(O)C1(c2ccc(F)cc2)C=CCN1: 2.22 ± 0.05, +0.16 ± 0.05
- C=CC=C.NC(=O)c1ccc[nH]1 → C=CCCn1cccc1C(N)=O: 2.88 ± 0.04, -0.69 ± 0.04
- C1=CCC=C1.Nc1ccc[nH]1 → N=C1NC=CC1C1CC=CC1: 1.53 ± 0.04, -0.55 ± 0.03
- COc1ccc(-c2ccc[nH]2)cc1.Cl → COc1ccc(C2(Cl)CC=CN2)cc1: 0.91 ± 0.04, +0.28 ± 0.04
- BC.c1c[nH]c(-c2cccs2)c1 → CBC1C=C(c2cccs2)NC1: 0.42 ± 0.04, -0.46 ± 0.04
- C=COC.NC(=O)c1ccc[nH]1 → CO[C@@H](C)[C@]1(C(N)=O)C=C=CN1: 3.98 ± 0.04, +2.34 ± 0.04
- C#[N+][O-].CC(=O)c1ccc[nH]1 → CC(=O)c1cccn1/C=N\O: 1.34 ± 0.03, -1.17 ± 0.03
- Cc1ccc[nH]1.c1c[nH]cn1 → C=C1NC=C[C@@H]1[C@H]1CN=CN1: 2.32 ± 0.04, +0.77 ± 0.03
- C=P.Cc1ccc[nH]1 → C=C1NC=CC1CP: 1.34 ± 0.02, -0.15 ± 0.02
- Cl.N#Cc1ccc[nH]1 → N#CC1(Cl)CC=CN1: 1.67 ± 0.03, +0.51 ± 0.02
- C=P.c1ccc(Oc2ccc[nH]2)cc1 → CPn1cccc1Oc1ccccc1: 1.83 ± 0.04, -1.44 ± 0.04
- C#[N+][O-].Cc1ccc[nH]1 → Cc1cccn1/C=N\O: 1.04 ± 0.03, -1.34 ± 0.03
- Fc1ccc[nH]1.[N-]=[N+]=N → [N-]=[N+]=NC1C=C(F)NC1: 1.16 ± 0.03, +0.03 ± 0.03
- COc1ccc[nH]1.CS → COC1=CCC(SC)N1: 1.86 ± 0.03, -0.18 ± 0.03
- CP(C)c1ccc[nH]1.P → CP(C)[C@@H]1NC=C[C@H]1P: 2.11 ± 0.03, +0.18 ± 0.03
- BO.Brc1ccc[nH]1 → OBC1C=C(Br)NC1: 1.31 ± 0.02, -0.39 ± 0.02
- BC.O=[N+]([O-])c1ccc[nH]1 → BCC1C=CN/C1=[N+](\[O-])O: 2.05 ± 0.09, +0.44 ± 0.03
- BO.OCCc1ccc[nH]1 → OBC1CC=C(CCO)N1: 0.98 ± 0.03, -0.44 ± 0.03
- C=CO.COc1ccc[nH]1 → COC1=CCC(CC=O)N1: 1.46 ± 0.03, -0.56 ± 0.03